Calculated barriers for different R in [R]CN=C with methaniminium (hydrogen transfer between molecules) (electronic energies, gas phase; relative to the pair in contact; products in contact; lowest routes found; machine-learned potential)

R = chloromethyl: C=NCCCl.C=[NH2+] → C=N.C=[NH+]CCCl

| R | barrier (kJ/mol) | reaction energy (kJ/mol) |
|---|---|---|
| cyanomethyl | 18 ± 2 | 16 ± 2 |
| phenoxy | 17 ± 4 | 11 ± 4 |
| mercapto | 4 ± 2 | -8 ± 2 |
| 4-fluorophenyl | 4 ± 4 | -11 ± 4 |
| 2-hydroxyethyl | 3 ± 2 | -10 ± 2 |
| chloromethyl | 2 ± 2 | -10 ± 2 |